Calculated reactions (gas phase, electronic energies; relative to separate molecules; closed-shell steps only; from a machine-learned potential, ±2 kJ/mol)

Start: CC(F)(S)C(=O)O
  CC1(F)SC1(O)O   barrier 140 kJ/mol
  CC(=S)C(O)(O)F   barrier 159 kJ/mol
  CC(=S)C(=O)O.F   barrier 197 kJ/mol  (loss of hydrogen fluoride)
  CC1(F)SC1=O.O   barrier 206 kJ/mol  (loss of water)
  C=C(S)C(=O)O.F   barrier 233 kJ/mol  (loss of hydrogen fluoride)
Start: CC1(O)OC1=S.CPC(N)=C=S
  CPC(=[NH2+])C(=S)[C@@]1([S-])O[C@@]1(C)O   barrier 42 kJ/mol  (addition)
Start: C#CCC[SiH2]c1ccc(Cl)cc1
  ClC1=C[C@@H]2C=C=CC[SiH2][C@H]2C=C1   barrier 255 kJ/mol
  C=C=C.C=[SiH]c1ccc(Cl)cc1   barrier 262 kJ/mol
  ClC1=CCC2(C=C=CC[SiH2]2)C=C1   barrier 295 kJ/mol